Calculated relative energies of isomers, kcal/mol (electronic energies, gas phase; best shapes found; machine-learned potential)

O=C1CC[C@H]2C[C@@]12S < S=C1[C@H]2CC[C@@H]1OC2 < C=C1OC[C@H]2C[C@@]12S < SC1=C2CCC1CO2
0.0, 8.7 ± 2.1, 19.7 ± 2.1, 74.3 ± 2.1

---

C[C@]1(N)C(=N)CO[C@H]1Cl < CC(N)(C=O)C(=N)CCl < CO[C@@H](Cl)[C@@](C)(N)C#N < CC(=N)C(Cl)OC[C]N
0.0, 3.6 ± 0.6, 4.9 ± 0.6, 48.2 ± 0.6